Calculated reaction energies (gas phase, electronic energies; products apart; machine-learned potential, ±1.4 kJ/mol)

# C[C@@H](O)[C@H](O)C#CO

| product | reaction energy (kJ/mol) | kind |
|---|---|---|
| CC(O)C=C=C=O.O | -16 | loss of water |
| C=CO.OC=C=CO | 67 |  |
| CC(O)C=C=C(O)O | -43 | [1,3] shift of a group |
| C[C@@H](O)[C@H](O)C=C=O | -131 |  |
| C[C@H]1OC(O)=C[C@H]1O | -169 |  |